Lowest calculated barriers found (electronic energies, gas phase; relative to separate molecules; products apart, ions in contact; closed-shell steps only; from a machine-learned potential)

**C=CC(S)C(N)=O**
  C/C=C(\S)C(N)=O   activation energy 49.4 ± 0.5 kcal/mol, energy change -6.3 ± 0.5 kcal/mol
  C=C.NC(=O)C=S   activation energy 54.9 ± 2.1 kcal/mol, energy change 24.6 ± 0.5 kcal/mol
  C/C=C\S.N=C=O   activation energy 57.9 ± 0.5 kcal/mol, energy change 12.7 ± 0.5 kcal/mol
  C=C/C(S)=C(/N)O   activation energy 59.4 ± 0.5 kcal/mol, energy change 14.0 ± 0.5 kcal/mol
  NC(=O)C1(S)CC1   activation energy 63.6 ± 0.5 kcal/mol, energy change 0.1 ± 0.5 kcal/mol
  C=CCS.N=C=O   activation energy 83.9 ± 0.5 kcal/mol, energy change 15.1 ± 0.5 kcal/mol

* * *

**CNC1(CF)CCNN1**
  CN.FCC1=NNCC1   activation energy 56.5 ± 0.6 kcal/mol, energy change 6.1 ± 0.6 kcal/mol
  C=C.CN/C(CF)=[NH+]\[NH-]   activation energy 58.2 ± 0.7 kcal/mol, energy change 51.2 ± 0.6 kcal/mol
  C[NH2+]C1([CH-]F)CCNN1   activation energy 70.2 ± 0.6 kcal/mol, energy change 62.5 ± 0.6 kcal/mol
  CNC1(CF)C[CH-]N[NH2+]1   activation energy 81.7 ± 0.6 kcal/mol, energy change 74.9 ± 0.6 kcal/mol

* * *

**C=C(C=S)SC.C[C@@H](S)[C@@H]1CS1**
  C/[S+]=C(\C)C=S.C[C@@H]([S-])[C@@H]1CS1   activation energy 30.3 ± 2.5 kcal/mol, energy change 26.1 ± 2.2 kcal/mol
  CS/C(C)=C\SS[C@H](C)[C@@H]1CS1   activation energy 37.3 ± 0.9 kcal/mol, energy change -25.8 ± 0.8 kcal/mol

* * *

**C=NC1(C)C(=C)COC1=C**
  C#N.C=C1OCC(C)=C1C   activation energy 37.4 ± 0.7 kcal/mol, energy change -9.1 ± 0.7 kcal/mol
  C#N.C=C1COC(C)=C1C   activation energy 38.3 ± 0.7 kcal/mol, energy change -8.1 ± 0.7 kcal/mol
  C=NC1(C)C(=C)CCC1=O   activation energy 54.6 ± 2.1 kcal/mol, energy change -18.8 ± 0.7 kcal/mol
  C=C1OC=C2CCNC12C   activation energy 62.8 ± 0.7 kcal/mol, energy change -9.9 ± 0.7 kcal/mol

* * *

**FC/C=C\CS**
  C=C/C=C/F.S   activation energy 55.2 ± 0.4 kcal/mol, energy change 15.7 ± 0.4 kcal/mol
  C=C/C=C/S.F   activation energy 61.2 ± 0.5 kcal/mol, energy change 5.7 ± 0.4 kcal/mol

* * *

**C=C=C1CSCCN1**
  C=CC1=NCCSC1   activation energy 47.3 ± 0.6 kcal/mol, energy change -18.4 ± 0.6 kcal/mol
  C=CC(=C)NCC=S   activation energy 54.7 ± 0.6 kcal/mol, energy change 2.4 ± 0.6 kcal/mol
  C=C=C(CS)NC=C   activation energy 77.4 ± 2.1 kcal/mol, energy change 14.9 ± 0.6 kcal/mol
  C=C=C(CSC)N=C   activation energy 111.4 ± 0.6 kcal/mol, energy change 17.2 ± 0.6 kcal/mol

* * *

**CC1=C2CC=CC(CC1)S2**
  C=C1CC/C=C\CCC1=S   activation energy 50.1 ± 0.7 kcal/mol, energy change 3.5 ± 0.7 kcal/mol
  C[C@@]12CC[C@H]3S[C@@]14C[C@H]4[C@H]32   activation energy 54.3 ± 2.1 kcal/mol, energy change 42.6 ± 0.7 kcal/mol

* * *

**O=C1CCNC(O)S1**
  O=CNCCC(=O)S   activation energy 26.3 ± 0.6 kcal/mol, energy change -11.6 ± 0.6 kcal/mol
  O/C=N/CCC(O)=S   activation energy 26.6 ± 0.6 kcal/mol, energy change 3.2 ± 0.6 kcal/mol
  O=CNCCC(O)=S   activation energy 30.9 ± 0.6 kcal/mol, energy change -6.9 ± 0.6 kcal/mol
  C=NC(O)SC(=C)O   activation energy 54.4 ± 0.6 kcal/mol, energy change 30.4 ± 0.6 kcal/mol